Loss of hydrogen sulfide, calculated (electronic energies, gas phase; products apart; closed-shell steps only; from a machine-learned potential)

(barrier, reaction energy; kcal/mol)
OC1(S)CCCS1 → O=C1CCCS1.S: 40.1 ± 0.5, -0.1 ± 0.5
CC(O)(S)CCO → CC(=O)CCO.S: 48.0 ± 0.5, 7.6 ± 0.5
C[C@H](N=N)[C@@H](O)S → CC(C=O)N=N.S: 49.6 ± 0.5, 12.9 ± 0.5
C/C(=C\C(=N)S)O/C(C)=N/O → C/C(=C\C#N)O/C(C)=N/O.S: 52.9 ± 0.8, 3.7 ± 0.8
CC(O)(S)CCO → C=C(O)CCO.S: 59.8 ± 0.5, 19.9 ± 0.5
CC(O)(S)CCO → C/C(O)=C/CO.S: 62.0 ± 0.5, 17.3 ± 0.5
C=C(S)/C(=C\CC)SC → C=C=C(/C=C\C)SC.S: 67.2 ± 0.7, 33.6 ± 0.7
CCCCC(C)CCS → C=CC(C)CCCC.S: 70.4 ± 0.7, 19.9 ± 0.6
CSCC(S)CO → CS/C=C\CO.S: 74.8 ± 0.5, 21.9 ± 0.5
C=C(S)[SiH2]C → C#C[SiH2]C.S: 76.0 ± 0.4, 27.7 ± 0.4
CSCC(S)CO → CSC/C=C/O.S: 76.8 ± 2.1, 19.3 ± 0.5
CC(C)(O)C(F)CS → C=C(F)C(C)(C)O.S: 81.7 ± 2.1, 21.4 ± 0.6